Calculated reactions (electronic energies, gas phase; ±0.6 kcal/mol)

# O=C(Cl)C(=O)C(=O)CBr
* O=C(Cl)C(=O)CBr.[C-]#[O+], barrier 28.0 kcal/mol  (loss of carbon monoxide)
* O=C1/C(=C/Br)OC1(O)Cl, barrier 62.8 kcal/mol
* O=C(Cl)C1(O)O/C1=C/Br, barrier 63.0 kcal/mol
* O=C1/C(=C\Br)OC1(O)Cl, barrier 63.4 kcal/mol
* O=C(Cl)C(=O)/C(O)=C\Br, barrier 71.2 kcal/mol  ([1,3] hydrogen shift)
* O=C=C(O)Cl.O=C=CBr, barrier 76.0 kcal/mol
* O=C(Cl)C(=O)/C(O)=C/Br, barrier 76.3 kcal/mol  ([1,3] hydrogen shift)
# C#CSC(C#N)C(C)=C=N
* C/C(=C\C#N)C(=N)C=C=S, barrier 16.9 kcal/mol  ([3,3] sigmatropic shift)
* CC(=C=N)C=C=NC=C=S, barrier 27.9 kcal/mol  ([3,3] sigmatropic shift)
* C#CS[C@@H](C#N)[C@@]1(C)C=N1, barrier 67.3 kcal/mol
# BO[C@@](F)(Cl)[C@@H](C)N=C
* C[C@H]1N(C)BO[C@@]1(F)Cl, barrier 15.8 kcal/mol
* C=NC(C)/C(F)=[O+]\[BH2-]Cl, barrier 20.2 kcal/mol  ([1,3] shift of a group)
* BO/C(Cl)=C(/C)N=C.F, barrier 67.5 kcal/mol  (loss of hydrogen fluoride)
* BOC(F)(Cl)C=C.C=N, barrier 70.2 kcal/mol
# C=C(O)/C(CC)=N\SS
* CC/C(N=S=S)=C(/C)O, barrier 15.8 kcal/mol  ([1,6] hydrogen shift)
* CC/C(N=S)=C(\O)CS, barrier 35.4 kcal/mol  ([1,5] shift of a group)